Calculated reactions (electronic energies, gas phase; closed-shell steps only; ±0.6 kcal/mol)

product, barrier (kcal/mol)

# C=C/C(CN)=C(/O)C=O
NCC1=CCC(O)C1=O	31.4
NCC1=CCOC=C1O	32.4
C/C=C(/CN)C(O)=C=O	40.5
C=N.CC=C=C(O)C=O	62.1


# CC(C)=C(C)C(=O)CN
C=N.CC(=C=O)C(C)C	61.0